Calculated reactions (gas phase, electronic energies; from a machine-learned potential, ±3 kJ/mol)

Reactions of CN1CC=C2CN2C1(C)O

| product | barrier (kJ/mol) |
|---|---|
| CNC/C=C1/CN1C(C)=O | 125 |
| C/N=C(/C)O.C=CC1=NC1 | 139 |
| C#CC/N=C(/C)O.C=NC | 223 |
| CN1CC=CC=NC1(C)O | 292 |
| CN1CC=C=CNC1(C)O | 335 |

Reactions of C=C(C(C)=C=O)C(N)O

| product | barrier (kJ/mol) |
|---|---|
| C=C1C(C)=C([O-])OC1[NH3+] | 143 |
| C=C1C(C)=C(O)OC1N | 160 |
| C=C(C=N)C(C)=C=O.O | 231 |
| CC(=C=O)[C@@]1(C)O[C@@H]1N | 253 |
| CC1=C(C)C(N)OC1=O | 308 |
| C=CC(C)=C=O.N=CO | 366 |

Reactions of CCOC(=O)C(C)CS

| product | barrier (kJ/mol) |
|---|---|
| CCO[C@@]1(O)SC[C@@H]1C | 183 |
| CCO[C@@]1(O)SC[C@H]1C | 194 |
| C=C.CC(CS)C(=O)O | 303 |
| CCO/C(O)=C(\C)CS | 323 |
| CC(=C=O)CS.CCO | 337 |
| CCOC(C)CS.[C-]#[O+] | 434 |

Reactions of OC1(S)COC=C(Br)S1

| product | barrier (kJ/mol) |
|---|---|
| OC(=S)COCC(=S)Br | 152 |
| O.S=C1COC=C(Br)S1 | 153 |
| OC(=S)CO/C=C(\S)Br | 162 |
| O=C(S)CO/C=C(\S)Br | 168 |
| O=C(S)COCC(=S)Br | 169 |
| O=C1COC=C(Br)S1.S | 182 |